Computed reactions, easiest found (gas phase, no zero-point energy; products apart; from a machine-learned potential, ±0.7 kcal/mol)

Reactions of N#CC(O)(F)C1=CCNC1

| product | barrier (kcal/mol) | reaction energy (kcal/mol) |
|---|---|---|
| F.N#CC(=O)C1=CCNC1 | 43 | +3 |
| O=C(F)C1=CCNC1.[C-]#[NH+] | 58 | +15 |
| C=NC/C=C/C(O)(F)C#N | 81 | +14 |
| C=NCC(=C)C(O)(F)C#N | 88 | +14 |